Isomers, calculated energies in eV (gas phase, electronic energies; best shapes found; machine-learned potential)

| isomer | energy |
|---|---|
| N/C=C(/C=O)NC(=O)N1CC1 | 0.00 |
| [NH2+]=CC(=C/O)/N=C(\[O-])N1CC1 | 1.01 ± 0.03 |
| N/C=C(C=O)\N=C(/[O-])[NH+]1CC1 | 1.32 ± 0.03 |

| isomer | energy |
|---|---|
| N#C[BH2-]C#[NH+] | 0.00 |
| N#C[BH-]=C=[NH2+] | 0.58 ± 0.02 |
| N=C=[BH-]C#[NH+] | 1.08 ± 0.02 |
| N#C/B=C/N | 1.19 ± 0.02 |
| [NH2+]=C=[B-]1C=N1 | 2.07 ± 0.02 |

| isomer | energy |
|---|---|
| C=C=N/C=C/Br | 0.00 |
| C#C/N=C(/C)Br | 0.07 ± 0.02 |
| C#C/N=C\CBr | 0.43 ± 0.02 |
| C#CN1CC1Br | 1.30 ± 0.02 |
| Br/C=[C-]\[N+]1=CC1 | 2.94 ± 0.02 |
| C=[C-][N+]1=CC1Br | 3.01 ± 0.02 |

| isomer | energy |
|---|---|
| C=C/C(=C/[SiH3])C(C)(F)CCl | 0.00 |
| C[C@@](F)(CCl)C1=CC[C@@H]1[SiH3] | 0.27 ± 0.03 |
| C/C=C(\C=[SiH2])C(C)(F)CCl | 0.62 ± 0.03 |

| isomer | energy |
|---|---|
| C=N[C@@]1(N)C[C@](C)(N)NN1 | 0.00 |
| C=C(N)CC1(N)NCNN1 | 0.03 ± 0.03 |
| C=NC(N)(CC(C)=N)NN | 0.52 ± 0.03 |
| C=NC(N)(CC(=C)N)NN | 0.69 ± 0.03 |

| isomer | energy |
|---|---|
| CCO[C@H]1O[C@@H](S)C[C@H]1CCl | 0.00 |
| CCO[C@@H](O)[C@H](CCl)CC=S | 0.45 ± 0.03 |
| CCO[C@@H](O)[C@H](Cl)CCC=S | 0.46 ± 0.03 |
| CCOC(O)/C(=C/Cl)CCS | 0.47 ± 0.03 |
| CCO[C@@H](O)[C@@H](/C=C/S)CCl | 0.53 ± 0.03 |

| isomer | energy |
|---|---|
| C[C@@H]1CC[SiH2]N[C@H](O)S1 | 0.00 |
| C[C@@H](S)C[C@@H]([SiH3])NC=O | 0.86 ± 0.03 |
| C[C@@H]1C[C@@H]([SiH3])N[C@H](O)S1 | 1.28 ± 0.03 |
| C[C@H](C[C@H](N)[SiH3])SC=O | 1.38 ± 0.03 |
| C[C@@H](S)C[C@@H]([SiH3])/N=C/O | 1.50 ± 0.03 |
| C[C@@H]1C[C@@H]([SiH3])N[C@@H]1SO | 1.81 ± 0.03 |

| isomer | energy |
|---|---|
| CN/C(C)=C1\C(=O)OP2OC12 | 0.00 |
| C/N=C(\C)[C@@H]1C(=O)OP2O[C@H]12 | 0.48 ± 0.03 |
| C/N=C(\C)C(=C=O)COP=O | 0.51 ± 0.03 |
| C/N=C(\C)C1C(=O)OPC1=O | 0.84 ± 0.03 |
| C/N=C(\C)C1[CH-][O+]=POC1=O | 1.88 ± 0.03 |
| C=N[C@]1(C)[C@H]2[C@H]3OP3O[C@]21O | 2.10 ± 0.03 |
| CC1=C2[C@H]3OP3O[C@@]2(O)N1C | 2.24 ± 0.03 |

| isomer | energy |
|---|---|
| C=C1[C@@H]2B(C#N)[C@@H]12 | 0.00 |
| C#CC1CB1C#N | 0.66 ± 0.02 |
| C=C1C=C1BC#N | 0.87 ± 0.02 |
| C=C=C/C=B/C#N | 0.88 ± 0.02 |

| isomer | energy |
|---|---|
| CNNC(Br)C=O | 0.00 |
| CN1N[C@@H](Br)[C@H]1O | 0.40 ± 0.02 |
| C[NH+]1NC1C([O-])Br | 1.34 ± 0.02 |
| CNN[C]C(O)Br | 1.45 ± 0.02 |